Calculated reaction energies (gas phase, no zero-point energy; products apart; closed-shell steps only; from a machine-learned potential, ±3 kJ/mol)

product, reaction energy (kJ/mol)

CO[C@H]1C[C@@](C)(F)[C@H]1Cl
CO[C@H]1C=C(C)[C@H]1Cl.F	70
C=C1C[C@H](OC)[C@@H]1Cl.F	76
C=C(C)F.CO/C=C\Cl	95